Loss of acetic acid, calculated (electronic energies, gas phase; closed-shell steps only; from a machine-learned potential, ±0.3 kcal/mol)

barrier in kcal/mol
C=C(C)CC(C)(O)O>>C=C(C)C.CC(=O)O  42.9
C=C(COC(C)O)OC>>C=C(C)OC.CC(=O)O  48.7
C=C=CC(C)(O)O>>C#CC.CC(=O)O  38.6
CC(=[OH+])OC(C)O>>CC(=O)O.CC=[OH+]  50.2
C=C=CC(C)(O)O>>C=C=C.CC(=O)O  68.6